Calculated reactions, lowest barriers found (gas phase, no zero-point energy; products apart; from a machine-learned potential, ±0.5 kcal/mol)

reaction, barrier, reaction energy (kcal/mol)
OCC(C=S)CF -> C=O.FC/C=C/S | 37.3 | 20.4
OCC(C=S)CF -> FC[C@@H]1CO[C@H]1S | 44.1 | 8.5
OCC(C=S)CF -> O=CC(CF)CS | 47.1 | -9.6
OCC(C=S)CF -> OC/C(=C\S)CF | 48.2 | -0.7
OCC(C=S)CF -> C=C(C=S)CF.O | 54.4 | 8.4
OCC(C=S)CF -> C=C(C=S)CO.F | 57.8 | 6.0
OCC(C=S)CF -> OC/C(=C/S)CF | 62.3 | 0.3
OCC(C=S)CF -> FCC1COSC1 | 73.6 | -0.1
OCC(C=S)CF -> C=O.FCCC=S | 91.9 | 19.5
N=C(N)C1OCS1 -> C=S.N=C(N)C=O | 36.7 | 7.3
N=C(N)C1OCS1 -> C=O.N=C(N)C=S | 37.5 | 8.4
N=C(N)C1OCS1 -> NC(N)=C1OCS1 | 62.7 | 9.9
N=C(N)C1OCS1 -> N.N#CC1OCS1 | 68.9 | 16.5